Computed activation energies (gas phase, electronic energies; relative to separate molecules; closed-shell steps only)

# CO.C[Si](C)(Cl)Cc1ccc(Cl)cc1
* CO[Si](C)(C)Cl.Cc1ccc(Cl)cc1, barrier 171 ± 4 kJ/mol
* CO[C@@H]1C=C(C[Si](C)(C)Cl)C=C[C@H]1Cl, barrier 293 ± 4 kJ/mol
* C[Si](C)(Cl)CC1=CC(CO)C(Cl)=CC1, barrier 312 ± 4 kJ/mol


# CC(=O)C[Si](C)(C)Cl.CO
* COC(C)(O)C[Si](C)(C)Cl, barrier 161 ± 3 kJ/mol
* CC(=O)C[Si](C)(C)O.CCl, barrier 266 ± 3 kJ/mol
* COC(C)=O.C[Si](C)(C)Cl, barrier 273 ± 3 kJ/mol


# CO.C[Si](C)(Cl)CCC(=O)O
* COC(O)(O)CC[Si](C)(C)Cl, barrier 157 ± 3 kJ/mol
* C.CO[Si](C)(Cl)CCC(=O)O, barrier 170 ± 3 kJ/mol
* CCCC(=O)O.C[Si](C)(O)Cl, barrier 379 ± 4 kJ/mol


# CO.C[Si](C)(Cl)CCO
* COCC[Si](C)(C)Cl.O, barrier 289 ± 3 kJ/mol


# CN=[N+]=[N-].C[Si](C)(Cl)CCCl
* C/N=N/N(C)[Si](C)(Cl)CCCl, barrier 207 ± 3 kJ/mol
* CN(N=N)C(CCl)[Si](C)(C)Cl, barrier 243 ± 3 kJ/mol
* C/N=N/N(CCCl)[Si](C)(C)Cl, barrier 262 ± 3 kJ/mol


# CN=[N+]=[N-].C[Si](C)(Cl)COc1ccccc1
* CN1N=N[C@@H]2C=C(OC[Si](C)(C)Cl)C=C[C@@H]21, barrier 145 ± 5 kJ/mol


# CN=[N+]=[N-].C[Si](C)(C)Cl
* CN=[N+]=N[Si](C)(C)C.[Cl-], barrier 161 ± 3 kJ/mol
* CN([N+](C)=[N-])[Si](C)(C)Cl, barrier 192 ± 3 kJ/mol
* C/N=N/N(C)[Si](C)(C)Cl, barrier 206 ± 3 kJ/mol
* CN[N+](=[N-])C[Si](C)(C)Cl, barrier 292 ± 3 kJ/mol
* C.C[Si](C)(Cl)CN=[N+]=[N-], barrier 355 ± 3 kJ/mol


# COO.C[Si](C)(Cl)CS
* CO.C[Si](C)(Cl)C[SH]=O, barrier 148 ± 3 kJ/mol
* COO[Si](C)(C)Cl.CS, barrier 177 ± 3 kJ/mol
* C.COO[Si](C)(Cl)CS, barrier 211 ± 3 kJ/mol
* COCS.C[Si](C)(O)Cl, barrier 229 ± 9 kJ/mol